Computed reactions, easiest found (gas phase, electronic energies)

Reactant: C=C1/C(=C\N)OCOC1C
Product: CC1=C(C=N)OCOC1C
Reaction energy: -8.9 ± 0.7 kcal/mol
Barrier: 27.4 ± 0.7 kcal/mol

Reactant: C=C1/C(=C\N)OCOC1C
Product: C=C1/C(=[C-]\N)[OH+]COC1C
Reaction energy: 75.6 ± 0.7 kcal/mol
Barrier: 76.0 ± 0.7 kcal/mol

Reactant: C=C1/C(=C\N)OCOC1C
Product: C[C@H]1OCO[C@@]23C[C@@]12[C@@H]3N
Reaction energy: 32.6 ± 0.7 kcal/mol
Barrier: 86.6 ± 2.1 kcal/mol

* * *

Reactant: CCC1=C(C)NN1
Product: CCC(=N)C(C)=N
Reaction energy: -43.2 ± 0.5 kcal/mol
Barrier: 26.3 ± 0.5 kcal/mol

Reactant: CCC1=C(C)NN1
Product: CCC1N=[NH+][C-]1C
Reaction energy: 19.4 ± 0.5 kcal/mol
Barrier: 45.5 ± 0.5 kcal/mol

Reactant: CCC1=C(C)NN1
Product: CCC1=[NH+][N-]C1C
Reaction energy: 19.8 ± 0.5 kcal/mol
Barrier: 46.1 ± 0.5 kcal/mol